Computed reactions, easiest found (gas phase, no zero-point energy; reactants and products apart; closed-shell steps only)

C[C@H]1[C@H]2C[C@@H]1S2.O=CC=C=S
1. C[C@H]1[C@H]2C[C@]1(C(=S)/C=C\O)S2; activation energy 39.4 ± 0.8 kcal/mol, energy change -34.2 ± 0.8 kcal/mol  (addition)
2. C[C@@]1(/C(S)=C\C=O)[C@H]2C[C@@H]1S2; activation energy 43.6 ± 0.8 kcal/mol, energy change -22.5 ± 0.8 kcal/mol  (addition)

C=CC1(N=O)CNO1
1. C=C/C(C[NH+]=O)=N/[O-]; activation energy 23.7 ± 2.1 kcal/mol, energy change -9.0 ± 0.6 kcal/mol  (ring opening)
2. C=C/C(=N/O)ON=C; activation energy 30.9 ± 0.6 kcal/mol, energy change -29.5 ± 0.6 kcal/mol
3. C=CC1=NOCNO1; activation energy 35.7 ± 0.6 kcal/mol, energy change -35.6 ± 0.6 kcal/mol  ([1,3] shift of a group)
4. C=CC(=O)CNN=O; activation energy 39.7 ± 2.1 kcal/mol, energy change -64.8 ± 0.6 kcal/mol
5. C=CC(=O)N=O.C=N; activation energy 40.6 ± 2.1 kcal/mol, energy change -28.7 ± 2.1 kcal/mol  (retro-[2+2] cycloaddition)
6. C=CC1=CNO1.N=O; activation energy 48.5 ± 2.1 kcal/mol, energy change +25.1 ± 2.1 kcal/mol

CC1=NN[SiH2]O1
1. CC1[N-][NH+]=[SiH]O1; activation energy 59.9 ± 0.4 kcal/mol, energy change +45.6 ± 0.4 kcal/mol  (hydrogen shift)
2. C=C=NN[SiH2]O; activation energy 64.8 ± 0.4 kcal/mol, energy change +28.3 ± 0.4 kcal/mol
3. CC1=[NH+][N-][SiH2]O1; activation energy 68.2 ± 0.4 kcal/mol, energy change +26.6 ± 0.4 kcal/mol  ([1,2] hydrogen shift)
4. CC1=[NH+]N[SiH-]O1; activation energy 76.2 ± 0.5 kcal/mol, energy change +35.8 ± 0.4 kcal/mol  (hydrogen shift)
5. C=C1NN[SiH2]O1; activation energy 76.8 ± 0.4 kcal/mol, energy change +21.1 ± 0.4 kcal/mol  ([1,3] hydrogen shift)
6. CC#N.N[SiH]=O; activation energy 88.4 ± 0.4 kcal/mol, energy change -3.3 ± 0.4 kcal/mol

N#CC1N=C1F.N/N=C\O
1. N#C[C@H]1N[C@@]1(F)[C@@H](O)N=N; activation energy 24.1 ± 0.8 kcal/mol, energy change -28.3 ± 0.7 kcal/mol  (addition)
2. N#CC1=C(F)N1C(O)NN; activation energy 36.6 ± 0.7 kcal/mol, energy change +26.2 ± 0.7 kcal/mol  (addition)
3. N#C[C@H]1N[C@@]1(F)O/C=N\N; activation energy 42.4 ± 0.7 kcal/mol, energy change -27.1 ± 0.7 kcal/mol  (addition)
4. N=C(O/C=N\N)C1N=C1F; activation energy 53.9 ± 0.7 kcal/mol, energy change -9.4 ± 0.7 kcal/mol  (addition)

C=C(C)C(C)(CCS)OC
1. C=O.CC(C)=C(C)CCS; activation energy 47.1 ± 0.7 kcal/mol, energy change +8.9 ± 0.7 kcal/mol  (loss of formaldehyde)
2. CO[C@]1(C)CCSC[C@H]1C; activation energy 59.8 ± 2.1 kcal/mol, energy change -20.9 ± 0.7 kcal/mol
3. CO[C@]1(C)CCSC[C@@H]1C; activation energy 61.5 ± 0.7 kcal/mol, energy change -21.8 ± 0.7 kcal/mol
4. C=C(C)C(=C)CCS.CO; activation energy 67.9 ± 0.7 kcal/mol, energy change +12.8 ± 0.7 kcal/mol  (loss of methanol)
5. C=C(C)C(C)(C)OC.C=S; activation energy 87.9 ± 0.7 kcal/mol, energy change +24.4 ± 0.7 kcal/mol
6. CC1(C)COC1(C)CCS; activation energy 93.0 ± 0.7 kcal/mol, energy change -5.4 ± 0.7 kcal/mol

C[C@H]1CCO[C@H]1CN
1. CC(/C=C\N)CCO; activation energy 69.0 ± 0.6 kcal/mol, energy change +4.0 ± 0.6 kcal/mol
2. C[C@H]1CCNC[C@@H]1O; activation energy 74.6 ± 0.6 kcal/mol, energy change -6.5 ± 0.6 kcal/mol
3. C[C@H]1CCOC[C@H]1N; activation energy 84.6 ± 0.6 kcal/mol, energy change -3.5 ± 0.6 kcal/mol
4. C=C[C@H](C)[C@@H](O)CN; activation energy 86.3 ± 0.6 kcal/mol, energy change +8.7 ± 0.6 kcal/mol
5. CCC(C)C(=O)CN; activation energy 87.2 ± 2.1 kcal/mol, energy change -7.6 ± 0.6 kcal/mol
6. CC(CC=O)CCN; activation energy 87.8 ± 2.1 kcal/mol, energy change -0.3 ± 0.6 kcal/mol
7. C/C(=C/CN)CCO; activation energy 90.2 ± 0.6 kcal/mol, energy change +8.5 ± 0.6 kcal/mol

C[C@]1(CN)CCCN1[C@@H](P)Cl
1. CC1(CN)CCCN1C=P.Cl; activation energy 18.3 ± 0.8 kcal/mol, energy change +5.2 ± 0.8 kcal/mol  (loss of hydrogen chloride)
2. CC1(CN)C[CH-]C[NH+]1C(P)Cl; activation energy 87.8 ± 0.8 kcal/mol, energy change +79.8 ± 0.8 kcal/mol  (hydrogen shift)
3. C=N.C[C@@H]1CCCN1[C@@H](P)Cl; activation energy 109.9 ± 0.8 kcal/mol, energy change +22.7 ± 0.8 kcal/mol

NC1=CCSCC1Cl
1. Cl.NC1=CCSC=C1; activation energy 50.2 ± 0.6 kcal/mol, energy change +14.6 ± 0.6 kcal/mol  (loss of hydrogen chloride)
2. C=C[C@]1(N)SC[C@@H]1Cl; activation energy 53.0 ± 2.1 kcal/mol, energy change +17.7 ± 0.6 kcal/mol  ([1,3] shift of a group)
3. C=C/C(N)=C(/Cl)CS; activation energy 63.5 ± 0.6 kcal/mol, energy change +16.8 ± 0.6 kcal/mol
4. N=C1CCSCC1Cl; activation energy 64.1 ± 0.6 kcal/mol, energy change -2.9 ± 0.6 kcal/mol  ([1,3] hydrogen shift)
5. C=C[C@H](N)[C@@H](Cl)C=S; activation energy 68.8 ± 0.6 kcal/mol, energy change +27.5 ± 0.6 kcal/mol

C=CC(=S)CO[SiH2]CC
1. C/C=C1/CO[SiH](CC)S1; activation energy 36.4 ± 0.7 kcal/mol, energy change -42.5 ± 0.6 kcal/mol
2. CC[Si@H]1OCC(=S)[C@H]1C; activation energy 41.1 ± 0.6 kcal/mol, energy change -23.1 ± 0.6 kcal/mol
3. C/C=C1\CO[SiH](CC)S1; activation energy 45.5 ± 0.6 kcal/mol, energy change -40.8 ± 0.6 kcal/mol
4. CC[SiH]1CC=C(S)CO1; activation energy 48.9 ± 0.6 kcal/mol, energy change -24.9 ± 0.7 kcal/mol
5. C=C/C(S)=C\O[SiH2]CC; activation energy 52.9 ± 0.6 kcal/mol, energy change -1.8 ± 0.6 kcal/mol  ([1,3] hydrogen shift)
6. C/C=C([S-])\C=[O+]\[SiH2]CC; activation energy 59.1 ± 0.6 kcal/mol, energy change +33.3 ± 2.1 kcal/mol  ([1,4] hydrogen shift)
7. C=C=C(S)CO[SiH2]CC; activation energy 63.6 ± 0.7 kcal/mol, energy change +15.8 ± 0.6 kcal/mol  ([1,3] hydrogen shift)